Loss of hydrogen sulfide, calculated (electronic energies, gas phase; products apart; closed-shell steps only)

(reaction energy; kJ/mol)
- N[C@@]1(S)C[C@H]2C[C@@H]1CN2 → N=C1C[C@H]2C[C@@H]1CN2.S: 63 ± 3
- SC1CCOCN1 → C1=NCOCC1.S: 71 ± 2
- CC1=N[C@@](C)(S)[C@@H](C)CC1 → CC1=CCC(C)C(C)=N1.S: 73 ± 3
- C/N=C/[C@@](O)(S)[C@@H](C)Cl → C/N=C/C(=O)C(C)Cl.S: 54 ± 3
- CSC1(S)NS1 → CSC1=NS1.S: 72 ± 2
- CC(C)C(C)C(C)(C)S → C=C(C)C(C)C(C)C.S: 77 ± 3
- C=C(S)NN → C#CNN.S: 171 ± 1
- S[Si@@H]1C[C@@]2(Cl)C[C@H]2N1 → Cl[C@@]12C[SiH]=N[C@@H]1C2.S: 302 ± 2
- CCC[C@@H]1[C@@H](S)C[C@@]1(C)N → CCCC1=CCC1(C)N.S: 102 ± 3
- CN[C@@]1(F)CC[C@@]1(C)S → C=C1CCC1(F)NC.S: 115 ± 3